Computed reactions, easiest found (gas phase, electronic energies; products apart; closed-shell steps only; ±0.9 kcal/mol)

O=C(O)CC[SiH2]c1ccc(F)cc1
  O=C1CC[SiH2][C@H]2C=CC(F)=C[C@@H]2O1   barrier 65.5 kcal/mol   ΔE 34.5 kcal/mol
  OC(O)=CC[SiH2]c1ccc(F)cc1   barrier 75.0 kcal/mol   ΔE 25.7 kcal/mol  ([1,3] hydrogen shift)
  CC[SiH2]c1ccc(F)cc1.O=C=O   barrier 78.5 kcal/mol   ΔE -4.3 kcal/mol  (loss of carbon dioxide)
  O.O=C=CC[SiH2]c1ccc(F)cc1   barrier 83.0 kcal/mol   ΔE 38.2 kcal/mol  (loss of water)
  OCC[SiH2]c1ccc(F)cc1.[C-]#[O+]   barrier 108.8 kcal/mol   ΔE 27.6 kcal/mol  (loss of carbon monoxide)